Lowest calculated barriers found (gas phase, electronic energies; reactants and products apart; from a machine-learned potential)

CNC1(CF)COCN1
  CN.FCC1=NCOC1   barrier 203 ± 3 kJ/mol, reaction energy +56 ± 3 kJ/mol  (loss of methylamine)
  C/N=C1/CNCOC1.F   barrier 231 ± 3 kJ/mol, reaction energy +32 ± 3 kJ/mol  (loss of hydrogen fluoride)
  C/N=C(/CF)COCN   barrier 243 ± 3 kJ/mol, reaction energy +48 ± 3 kJ/mol
  C=NC(CO)(CF)NC   barrier 281 ± 3 kJ/mol, reaction energy +40 ± 3 kJ/mol
  C[NH2+]C1([CH-]F)COCN1   barrier 328 ± 3 kJ/mol, reaction energy +265 ± 3 kJ/mol  ([1,3] hydrogen shift)
  CN/C(CF)=N/COC   barrier 338 ± 3 kJ/mol, reaction energy +17 ± 3 kJ/mol

* * *

C=C[C@@]1(N)CC[C@@]1(C)N
  C/C=C(/N)CCC(C)=N   barrier 135 ± 3 kJ/mol, reaction energy -58 ± 3 kJ/mol
  C=CC(N)CCC(C)=N   barrier 335 ± 3 kJ/mol, reaction energy -27 ± 3 kJ/mol
  C=CC(=N)C(C)(N)CC   barrier 365 ± 3 kJ/mol, reaction energy -38 ± 3 kJ/mol

* * *

C#CN(C=C)CCC
  C=C=NC=C.C=CC   barrier 215 ± 2 kJ/mol, reaction energy +28 ± 2 kJ/mol  (loss of propene)
  C=CN1[C]CC(C)C1   barrier 224 ± 3 kJ/mol, reaction energy -33 ± 2 kJ/mol
  C#C/N=C/C.C=CC   barrier 228 ± 3 kJ/mol, reaction energy +63 ± 2 kJ/mol  (loss of propene)
  C#C/N=C\C.C=CC   barrier 242 ± 3 kJ/mol, reaction energy +64 ± 2 kJ/mol  (loss of propene)
  C#C.C=C=NCCC   barrier 265 ± 2 kJ/mol, reaction energy +94 ± 2 kJ/mol  (loss of acetylene)
  C=C=[N+]([C-]=C)CCC   barrier 279 ± 2 kJ/mol, reaction energy +179 ± 2 kJ/mol  ([1,4] hydrogen shift)

* * *

C1#[N+][CH-]CO1.CO/N=C\CBr
  CONC(CBr)N1[C]CO[C]1   barrier 155 ± 3 kJ/mol, reaction energy +27 ± 3 kJ/mol  (addition)

* * *

N=C(O)C1=CCC1=O
  C=CC(=C=O)C(=N)O   barrier 119 ± 2 kJ/mol, reaction energy -5 ± 2 kJ/mol  (ring opening)
  NC(=O)C1=CCC1=O   barrier 148 ± 2 kJ/mol, reaction energy -52 ± 2 kJ/mol  ([1,3] hydrogen shift)
  N#CC1=CCC1=O.O   barrier 288 ± 2 kJ/mol, reaction energy +53 ± 2 kJ/mol  (loss of water)
  N=C=O.O=C1C=CC1   barrier 358 ± 2 kJ/mol, reaction energy +33 ± 2 kJ/mol  (loss of isocyanic acid)
  N/C(O)=C1/C=CC1=O   barrier 364 ± 2 kJ/mol, reaction energy +47 ± 2 kJ/mol  ([1,5] hydrogen shift)
  N=C(O)C1=C(O)C=C1   barrier 401 ± 2 kJ/mol, reaction energy +172 ± 2 kJ/mol  ([1,5] hydrogen shift)

* * *

CC(S)/C=C/O.[SiH3]C1=NC1
  C[C@@H](S)[C@H](C=O)N1C[C@H]1[SiH3]   barrier 121 ± 3 kJ/mol, reaction energy -130 ± 3 kJ/mol  (addition)
  C[C@@H](S)[C@@H](CO)[C@@]1([SiH3])C=N1   barrier 126 ± 3 kJ/mol, reaction energy -72 ± 3 kJ/mol  (addition)
  C[C@@H](S)C[C@@H](O)[C@]1([SiH3])C=N1   barrier 128 ± 3 kJ/mol, reaction energy -82 ± 3 kJ/mol  (addition)
  C[C@@H](/C=C/O)S[C@@]1([SiH3])CN1   barrier 131 ± 3 kJ/mol, reaction energy -117 ± 3 kJ/mol  (addition)

* * *

CN(N)C(C=O)/C=C\N
  CNN.N=C/C=C/C=O   barrier 124 ± 3 kJ/mol, reaction energy +75 ± 3 kJ/mol
  CN=N.NC/C=C/C=O   barrier 194 ± 3 kJ/mol, reaction energy +66 ± 3 kJ/mol
  C/N=C/C=C\N.NC=O   barrier 228 ± 3 kJ/mol, reaction energy -127 ± 3 kJ/mol
  C=NC(C=O)/C=C\N.N   barrier 294 ± 3 kJ/mol, reaction energy -41 ± 3 kJ/mol  (loss of ammonia)
  CN(N)C(/C=C\N)=C/O   barrier 309 ± 3 kJ/mol, reaction energy +10 ± 3 kJ/mol  ([1,3] hydrogen shift)

* * *

CCC1(C=N)CCCP1C
  C=PCCC/C(=C\N)CC   barrier 170 ± 3 kJ/mol, reaction energy +108 ± 3 kJ/mol
  C/C=C1\CCCP1C.C=N   barrier 334 ± 3 kJ/mol, reaction energy +112 ± 3 kJ/mol
  CCC1CCCP1C.[C-]#[NH+]   barrier 361 ± 3 kJ/mol, reaction energy +105 ± 3 kJ/mol

* * *

S=C1NCCC=C1S
  [S-]C1=CCC[NH+]=C1S   barrier 166 ± 9 kJ/mol, reaction energy +117 ± 2 kJ/mol  ([1,4] hydrogen shift)
  SC1=CCCN=C1S   barrier 167 ± 2 kJ/mol, reaction energy +54 ± 2 kJ/mol  ([1,3] hydrogen shift)
  S=C1[C@@H]2CCN[C@]12S   barrier 197 ± 2 kJ/mol, reaction energy +178 ± 2 kJ/mol
  [S-]C1=C(S)CCC=[NH+]1   barrier 245 ± 2 kJ/mol, reaction energy +104 ± 2 kJ/mol  (hydrogen shift)
  S=C1CCCNC1=S   barrier 252 ± 2 kJ/mol, reaction energy +24 ± 2 kJ/mol  ([1,3] hydrogen shift)
  [S-]C1=C(S)C=CC[NH2+]1   barrier 254 ± 2 kJ/mol, reaction energy +119 ± 2 kJ/mol  (hydrogen shift)
  SC1=C(S)NCC=C1   barrier 333 ± 2 kJ/mol, reaction energy +69 ± 2 kJ/mol  ([1,5] hydrogen shift)
  C=NC(=S)/C(S)=C\C   barrier 471 ± 2 kJ/mol, reaction energy +137 ± 2 kJ/mol

* * *

C=NC(=O)/C=C\N
  C=N/C(O)=C/C=N   barrier 46 ± 2 kJ/mol, reaction energy +35 ± 2 kJ/mol  ([1,5] hydrogen shift)
  N/C=C\CN=C=O   barrier 221 ± 2 kJ/mol, reaction energy -17 ± 2 kJ/mol  ([1,3] shift of a group)
  C=NC(=O)CC=N   barrier 284 ± 2 kJ/mol, reaction energy +43 ± 2 kJ/mol  ([1,3] hydrogen shift)

* * *

FC1ON/C1=C(/Cl)C#CCl
  N=C=C(Cl)C#CCl.O=CF   barrier 100 ± 9 kJ/mol, reaction energy -133 ± 3 kJ/mol  (retro-[2+2] cycloaddition)
  F[C@@H]1O[C@]12NC(Cl)=C=C2Cl   barrier 144 ± 3 kJ/mol, reaction energy -99 ± 3 kJ/mol
  FC1ON=C1C(Cl)=C=CCl   barrier 154 ± 3 kJ/mol, reaction energy -54 ± 3 kJ/mol  ([1,5] hydrogen shift)

* * *

CS[C@@H]1C=N[C@](C)(CCl)O1
  C=S.CC1(CCl)NC=CO1   barrier 212 ± 3 kJ/mol, reaction energy +150 ± 3 kJ/mol
  CSC(=O)C/N=C(\C)CCl   barrier 243 ± 3 kJ/mol, reaction energy -15 ± 3 kJ/mol
  CS[C@@H]1C=N[C@](C)(Cl)CO1   barrier 254 ± 3 kJ/mol, reaction energy +37 ± 3 kJ/mol
  C=S.CC1(CCl)N=CCO1   barrier 255 ± 3 kJ/mol, reaction energy +115 ± 3 kJ/mol
  CSC(=O)C/N=C(/C)CCl   barrier 268 ± 3 kJ/mol, reaction energy -10 ± 3 kJ/mol
  CS[C]/C=N\C(C)(O)CCl   barrier 269 ± 3 kJ/mol, reaction energy +215 ± 3 kJ/mol
  CS[C@@H]1C=NC[C@](C)(Cl)O1   barrier 298 ± 3 kJ/mol, reaction energy +21 ± 3 kJ/mol
  C.CSc1cnc(CCl)o1   barrier 325 ± 3 kJ/mol, reaction energy +17 ± 3 kJ/mol  (loss of methane)
  CS[C@@H]1[C]N[C@](C)(CCl)O1   barrier 330 ± 3 kJ/mol, reaction energy +136 ± 3 kJ/mol  ([1,2] hydrogen shift)